Computed reactant, transition state and product (gas phase, electronic energies; ±3 kJ/mol)

O=C(CB(O)O)C(O)c1ccccc1 → O=CC1(C(=O)CB(O)O)C=CC=CC1

Start (Å)
C 0.344 1.033 -0.057
O -0.566 1.576 0.892
C -0.440 0.556 -1.286
O 0.150 0.460 -2.337
C -1.891 0.208 -1.126
C 1.126 -0.137 0.496
C 2.344 -0.480 -0.090
C 3.058 -1.574 0.376
C 2.564 -2.333 1.434
C 1.351 -1.994 2.019
C 0.629 -0.900 1.549
B -2.822 1.497 -1.341
O -3.746 1.555 -2.340
O -2.733 2.580 -0.538
H 1.033 1.800 -0.413
H -0.070 1.825 1.677
H -2.071 -0.173 -0.119
H -2.118 -0.569 -1.853
H 2.721 0.107 -0.917
H 4.002 -1.834 -0.082
H 3.123 -3.184 1.797
H 0.963 -2.580 2.839
H -0.320 -0.642 2.000
H -3.744 0.779 -2.898
H -2.054 2.458 0.136

Saddle point (Å), 285 kJ/mol above the start
C 0.275 1.031 -0.098
O -0.582 1.393 0.872
C -0.427 0.577 -1.454
O 0.228 0.529 -2.465
C -1.884 0.279 -1.359
C 1.056 -0.166 0.327
C 2.216 -0.659 -0.259
C 2.972 -1.572 0.452
C 2.573 -2.056 1.726
C 1.388 -1.655 2.269
C 0.569 -0.683 1.579
B -2.770 1.627 -1.310
O -3.766 1.836 -2.222
O -2.564 2.557 -0.370
H 0.979 1.805 -0.446
H 0.252 0.364 2.020
H -2.074 -0.234 -0.412
H -2.148 -0.364 -2.197
H 2.548 -0.269 -1.211
H 3.916 -1.907 0.043
H 3.202 -2.769 2.239
H 1.031 -2.087 3.193
H -0.496 -0.954 1.538
H -3.829 1.139 -2.872
H -1.835 2.276 0.237

Product (Å), 115 kJ/mol from the start
C 0.637 1.751 0.676
O 0.126 2.177 1.680
C -0.322 0.014 -0.748
O -0.012 -0.348 -1.863
C -1.756 0.276 -0.381
C 0.758 0.272 0.335
C 2.122 0.010 -0.244
C 2.683 -1.200 -0.130
C 2.002 -2.279 0.579
C 0.956 -2.008 1.371
C 0.495 -0.593 1.572
B -2.503 1.196 -1.459
O -2.177 1.146 -2.767
O -3.510 2.037 -1.103
H 1.045 2.434 -0.091
H 1.028 -0.149 2.419
H -1.851 0.662 0.633
H -2.269 -0.692 -0.412
H 2.599 0.795 -0.816
H 3.642 -1.396 -0.590
H 2.363 -3.290 0.466
H 0.467 -2.795 1.928
H -0.559 -0.561 1.839
H -1.449 0.530 -2.913
H -3.683 2.052 -0.162

Bond lengths, start to saddle to product (Å; atoms in order): C1–C3 1.53, 1.59, 2.44; O2–H16 0.96, 1.75, 2.60; C3–C6 2.47, 2.43, 1.55; C11–H16 2.82, 1.18, 1.10


COCC(=O)CO → COCC1(O)CO1

Start (Å)
C -2.078 -0.328 -0.005
O -2.931 0.301 -0.916
C -0.628 -0.138 -0.400
O -0.356 0.445 -1.424
C 0.421 -0.712 0.533
O 1.718 -0.678 0.030
C 2.309 0.608 0.095
H -2.230 0.074 1.002
H -2.280 -1.404 0.042
H -2.355 0.650 -1.610
H 0.342 -0.180 1.492
H 0.170 -1.757 0.725
H 3.334 0.495 -0.243
H 2.309 0.977 1.127
H 1.790 1.319 -0.547

Saddle point (Å), 233 kJ/mol above the start
C -2.051 -0.575 0.025
O -2.273 0.669 -0.539
C -0.616 -0.567 -0.345
O -0.359 -0.312 -1.576
C 0.509 -0.711 0.616
O 1.760 -0.341 0.138
C 1.919 1.068 0.081
H -2.172 -0.622 1.115
H -2.604 -1.414 -0.428
H -1.266 0.128 -1.789
H 0.215 -0.159 1.519
H 0.546 -1.769 0.890
H 2.912 1.253 -0.314
H 1.838 1.503 1.081
H 1.176 1.527 -0.572

Product (Å), 82 kJ/mol from the start
C -1.973 -0.625 0.236
O -1.388 0.648 -0.129
C -0.628 -0.533 -0.325
O -0.357 -0.864 -1.631
C 0.578 -0.727 0.559
O 1.739 -0.098 0.096
C 1.626 1.312 0.057
H -2.121 -0.769 1.300
H -2.783 -0.950 -0.404
H -1.107 -0.594 -2.167
H 0.307 -0.368 1.559
H 0.805 -1.791 0.610
H 2.611 1.695 -0.196
H 1.321 1.705 1.031
H 0.906 1.638 -0.694

Changing bonds at start, saddle and product (Å; atoms numbered as listed): O2–H10 0.97, 1.69, 2.40; O2–C3 2.40, 2.08, 1.42; O4–H10 2.02, 1.03, 0.96


CC/C(=C\F)CCCO → CCC1(CF)CCCO1

Start (Å)
C -1.614 -1.004 1.606
C -1.928 -0.746 0.132
C -0.689 -0.419 -0.653
C -0.073 -1.341 -1.384
F -0.543 -2.608 -1.457
C -0.218 1.015 -0.589
C 1.265 1.274 -0.849
C 2.120 1.105 0.399
O 1.838 -0.075 1.135
H -1.017 -1.909 1.712
H -1.046 -0.183 2.040
H -2.531 -1.131 2.180
H -2.618 0.097 0.046
H -2.425 -1.615 -0.297
H 0.810 -1.211 -1.989
H -0.826 1.586 -1.297
H -0.470 1.402 0.402
H 1.637 0.633 -1.649
H 1.401 2.297 -1.202
H 1.921 1.927 1.088
H 3.178 1.148 0.129
H 1.699 -0.795 0.517

Saddle point (Å), 236 kJ/mol above the start
C -1.285 -1.631 1.627
C -1.544 -0.579 0.555
C -0.419 -0.286 -0.392
C 0.364 -1.305 -0.995
F -0.051 -2.608 -0.826
C -0.330 1.093 -0.992
C 1.125 1.563 -1.002
C 1.625 1.334 0.423
O 1.135 0.097 0.869
H -1.153 -2.620 1.201
H -0.391 -1.370 2.190
H -2.131 -1.659 2.313
H -1.829 0.360 1.027
H -2.387 -0.888 -0.074
H 0.723 -1.146 -2.006
H -0.751 1.068 -1.998
H -0.927 1.781 -0.392
H 1.707 0.972 -1.711
H 1.203 2.609 -1.299
H 1.249 2.124 1.081
H 2.716 1.357 0.466
H 1.221 -0.818 -0.049

Product (Å), -67 kJ/mol from the start
C -0.939 -1.635 1.817
C -1.242 -0.521 0.826
C -0.093 -0.195 -0.117
C 0.402 -1.417 -0.872
F -0.652 -2.021 -1.548
C -0.431 0.948 -1.079
C 0.875 1.732 -1.164
C 1.401 1.573 0.251
O 1.053 0.244 0.635
H -0.854 -2.601 1.319
H -0.007 -1.433 2.344
H -1.735 -1.716 2.554
H -1.478 0.399 1.366
H -2.116 -0.775 0.224
H 1.152 -1.128 -1.608
H -0.782 0.570 -2.037
H -1.217 1.571 -0.652
H 1.562 1.270 -1.873
H 0.734 2.772 -1.449
H 0.928 2.291 0.928
H 2.482 1.670 0.338
H 0.830 -2.144 -0.185

Changing bonds at start, saddle and product (Å; atoms numbered as listed): O9–H22 0.96, 1.30, 2.53; C3–O9 3.11, 2.04, 1.44; C4–H22 2.66, 1.37, 1.09